Easiest reactions found, calculated (gas phase, no zero-point energy; products apart)

reaction, reaction energy, barrier (kJ/mol)
O=C=C(Cl)[C@]12C[C@@]1(Cl)C2=O -> O=C/C(Cl)=C1\C=C(Cl)C1=O | -125 ± 3 | 119 ± 3
O=C=C(Cl)[C@]12C[C@@]1(Cl)C2=O -> O=C=C(Cl)C1=CC(Cl)=C1O | 98 ± 3 | 455 ± 9
C=C1[C@H](Cl)[C@]1(S)CC -> C=C(CCl)C(=S)CC | -102 ± 2 | 150 ± 9
C=C1OC(C)C1=C=S -> C=C([O-])/C(C#[S+])=C/C | 94 ± 9 | 167 ± 2
C=C1OC(C)C1=C=S -> C/C=C1\C(=O)CC1=S | -98 ± 2 | 184 ± 2
C=C1OC(C)C1=C=S -> C=C=C=C=S.CC=O | 93 ± 2 | 196 ± 9
C=C1OC(C)C1=C=S -> C#COC(C)C#CS | 168 ± 2 | 280 ± 2
C=C1OC(C)C1=C=S -> C=C1OC(C)=C1C=S | -23 ± 2 | 331 ± 3
CC1=C[C@H](Cl)P[C@@H]1O -> CC1=CC=PC1O.Cl | 52 ± 2 | 194 ± 2
CC1=C[C@H](Cl)P[C@@H]1O -> CC1=CC(Cl)P=C1.O | 22 ± 2 | 219 ± 2
CC1=C[C@H](Cl)P[C@@H]1O -> CC(=C/PO)/C=C/Cl | 0 ± 2 | 274 ± 2
CC1=C[C@H](Cl)P[C@@H]1O -> C/C(C=O)=C/C(P)Cl | 47 ± 2 | 337 ± 2